Loss of ammonia: 6 computed examples (gas phase, electronic energies; products apart; closed-shell steps only; machine-learned potential, ±0.6 kcal/mol)

(reaction energy, barrier; kcal/mol)
CC[C@H]1N=C[C@@](N)(O)CO1>>CCC1N=CC(=O)CO1.N  11.5  42.1
C=C(CC)C(N)NC>>C=C(/C=N/C)CC.N  5.5  59.2
NSCOCC=O>>N.O=CCOC=S  -3.0  60.9
CC#CC(C)(N)/C(O)=C/O>>C=C=C=C(C)/C(O)=C/O.N  20.2  61.5
C=CC(C)C#CC(=N)N>>C=CC(C)C#CC#N.N  9.4  66.0
N[C@H]1C[C@H](O)CN1>>N.OC1C=CNC1  13.7  68.4